Calculated reactions (electronic energies, gas phase; closed-shell steps only)

CS[C@@H](N=O)[C@@H]1C[C@@H]1N
  C=S.N[C@H]1C[C@H]1/C=N\O   barrier 34.6 ± 0.6 kcal/mol
  C[S-].N[C@H]1C[C@H]1C=[N+]=O   barrier 45.1 ± 2.1 kcal/mol  (dissociation)
  CS[C@@H]1[C@@H]2C[C@@H]2NN1O   barrier 45.7 ± 0.6 kcal/mol
  CSC(/C=C(/C)N)N=O   barrier 71.3 ± 2.1 kcal/mol
  CS[C@@H](N=O)[C@H](C)C=N   barrier 88.6 ± 0.7 kcal/mol

CCC1CCCN(C)C1
  [CH2-][NH+](C)CCC/C=C/C   barrier 89.3 ± 0.6 kcal/mol
  C=NCC(CC)CCC   barrier 122.9 ± 0.6 kcal/mol

CC1=COC=NO1
  C#N.CC(=O)C=O   barrier 26.3 ± 0.5 kcal/mol  (retro-[4+2] cycloaddition)
  Cc1coc(=N)o1   barrier 66.2 ± 0.5 kcal/mol
  C#CC.O=CN=O   barrier 77.6 ± 2.1 kcal/mol  (retro-[4+2] cycloaddition)
  C=C1ON[C@@H]2O[C@H]12   barrier 91.2 ± 0.5 kcal/mol

C=C(B(C)P)C(F)NO
  C/[B-](P)=C(\C)C(F)[NH+]=O   barrier 33.2 ± 0.6 kcal/mol  ([1,5] hydrogen shift)
  C/[B-](P)=C(/C)C(F)[NH+]=O   barrier 33.4 ± 0.6 kcal/mol  ([1,5] hydrogen shift)
  C=C(/C=N/O)B(C)P.F   barrier 49.9 ± 0.6 kcal/mol  (loss of hydrogen fluoride)
  CB(P)[C@@]1(C)[C@H](F)N1O   barrier 56.0 ± 0.7 kcal/mol
  C=C(B(C)P)C(=N)F.O   barrier 64.3 ± 0.6 kcal/mol  (loss of water)